Isomers by computed energy, kcal/mol (electronic energies, gas phase; best shapes found; machine-learned potential, ±0.6 kcal/mol)

| isomer | energy |
|---|---|
| C/C(=C/C=C/N)C(=O)O | 0 |
| CC1=CC(N)=COC1O | 20 |
| CC1=C/C(=C\N)OC1O | 20 |
| CC1=C(O)OCC1C=N | 23 |
| CC1=C(O)O[C@H]2[C@H](N)[C@@H]12 | 36 |
| C[C@H](C(=O)O)[C@H]1C=C1N | 37 |
| CC(=C=O)[C@@H]1[C@@H](N)[C@@H]1O | 46 |